Calculated reactions, lowest barriers found (electronic energies, gas phase; reactants and products apart; closed-shell steps only)

Reactions of C/C=C(/O)PC.[O-]C1=CC[NH+]=C1

| product | reaction energy (kcal/mol) | barrier (kcal/mol) | kind |
|---|---|---|---|
| CC[C@](O)(PC)[C@@H]1NC=CC1=O | -57 ± 1 | 15 ± 1 | addition |
| C/C=C(/O)P(C)C1CNC=C1O | -38 ± 1 | 16 ± 2 | addition |
| C=C[C@](O)(PC)[C@@H]1CNC=C1O | -31 ± 1 | 30 ± 2 | addition |


Reactions of CC1=CCSN1.C[C@H](Br)[C@H](N)F

| product | reaction energy (kcal/mol) | barrier (kcal/mol) | kind |
|---|---|---|---|
| C[C@]1([C@@](C)(Br)[C@H](N)F)CCSN1 | -16 ± 1 | 61 ± 1 | addition |


Reactions of CSN/C(=C\CO)OC(N)O

| product | reaction energy (kcal/mol) | barrier (kcal/mol) | kind |
|---|---|---|---|
| CSNC(=O)CCO.NC=O | -27 ± 1 | 20 ± 1 |  |
| CSNC(=O)CCO.N=CO | -16 ± 1 | 21 ± 1 |  |
| C=S.N=C(CCO)OC(N)O | 2 ± 1 | 32 ± 1 |  |
| CSNC(=O)[C@H](CO)[C@H](N)O | -31 ± 1 | 34 ± 1 | [1,3] shift of a group |
| C=C/C(=N/SC)OC(N)O.O | 1 ± 1 | 36 ± 1 | loss of water |


Reactions of NCC[C@]1(CO)C[C@@H]1O

| product | reaction energy (kcal/mol) | barrier (kcal/mol) | kind |
|---|---|---|---|
| NCC/C(=C\O)CCO | -7 ± 1 | 70 ± 1 |  |
| C[C@H](O)[C@@H](C=O)CCN | -14 ± 1 | 75 ± 1 |  |
| CC(C=O)(CO)CCN | -16 ± 1 | 76 ± 1 |  |
| NCCC(CO)CC=O | -10 ± 1 | 77 ± 1 |  |
| NCCC1(CO)C=C1.O | 39 ± 1 | 89 ± 1 | loss of water |